Computed reactions, easiest found (gas phase, no zero-point energy; relative to separate molecules; products apart, ions in contact; closed-shell steps only; machine-learned potential)

C[C@]1(Br)C[C@@H](F)O1

| product | barrier (kcal/mol) | reaction energy (kcal/mol) |
|---|---|---|
| Br.C=C1CC(F)O1 | 41 ± 1 | +22 ± 1 |
| Br.CC1=CC(F)O1 | 42 ± 1 | +29 ± 1 |
| C=C(C)Br.O=CF | 57 ± 1 | +3 ± 1 |
| C=CF.CC(=O)Br | 61 ± 1 | +8 ± 1 |
| CC1(Br)C=CO1.F | 64 ± 1 | +28 ± 1 |

BrC1=COPS1.C=CC(=C)NC

| product | barrier (kcal/mol) | reaction energy (kcal/mol) |
|---|---|---|
| CNC1=CC[C@]2(Br)SPO[C@@H]2C1 | 20 ± 1 | -46 ± 1 |

C=NOC(=O)CNC

| product | barrier (kcal/mol) | reaction energy (kcal/mol) |
|---|---|---|
| C#N.CNCC(=O)O | 37 ± 1 | -33 ± 1 |
| C=NC.C=NO.[C-]#[O+] | 63 ± 1 | +30 ± 1 |
| C=NO/C(O)=C\NC | 75 ± 1 | +22 ± 1 |

CC1=C[C@H](N)C=C(N)[C@@H]1C

| product | barrier (kcal/mol) | reaction energy (kcal/mol) |
|---|---|---|
| CC1=C(N)[C@H]2[C@@H](N)[C@H]2[C@H]1C | 66 ± 1 | +13 ± 1 |
| CC1=C[C@H](N)CC(=N)[C@@H]1C | 67 ± 1 | -2 ± 1 |
| CC1=C[C@](N)(/C=C\N)[C@@H]1C | 91 ± 2 | +27 ± 1 |

CN/C(N)=C(/C)C=O

| product | barrier (kcal/mol) | reaction energy (kcal/mol) |
|---|---|---|
| C/N=C(N)/C(C)=C\O | 5 ± 1 | +2 ± 1 |
| C/N=C([NH3+])\C(C)=C\[O-] | 57 ± 1 | +45 ± 1 |

CNC(O)C(=S)OC

| product | barrier (kcal/mol) | reaction energy (kcal/mol) |
|---|---|---|
| C[NH2+]C([O-])C(=S)OC | 42 ± 1 | +28 ± 1 |
| C/N=C\C(=S)OC.O | 61 ± 1 | +16 ± 1 |
| CNC=O.CO.[C-]#[S+] | 63 ± 1 | +47 ± 1 |
| C/N=C/C(=S)OC.O | 67 ± 1 | +12 ± 1 |

C1=CN2NC12

| product | barrier (kcal/mol) | reaction energy (kcal/mol) |
|---|---|---|
| C1=N[C@H]2N[C@@H]12 | 14 ± 1 | -15 ± 1 |
| c1cn[nH]c1 | 29 ± 1 | -82 ± 1 |

CC1NN=C1P.N=C(CN)NO

| product | barrier (kcal/mol) | reaction energy (kcal/mol) |
|---|---|---|
| C[C@H]1N=N[C@]1(P)N[C@@H](CN)NO | 42 ± 1 | -7 ± 1 |
| C[C@H]1NN=C1PN[C@@H](CN)NO | 59 ± 1 | -18 ± 1 |

FC[N+]1=CCC[CH-]1

| product | barrier (kcal/mol) | reaction energy (kcal/mol) |
|---|---|---|
| FCN1C=CCC1 | 28 ± 1 | -36 ± 1 |
| C=CN(C=C)CF | 29 ± 1 | -22 ± 1 |

CC[SiH2]/C(=C\S)CC

| product | barrier (kcal/mol) | reaction energy (kcal/mol) |
|---|---|---|
| CC.CCC1=CS[SiH2]1 | 48 ± 1 | +2 ± 1 |
| CC[SiH2]C(C=S)CC | 52 ± 1 | -2 ± 1 |

NC[C@@H]1[C@H]2[C@@H]1[C@@H]2[N+](=O)[O-]

| product | barrier (kcal/mol) | reaction energy (kcal/mol) |
|---|---|---|
| C1[NH2+][C@@H]2[C@@H]3[C@H]1[C@H]23.O=N[O-] | 43 ± 1 | +30 ± 1 |

ClC#CC1(Br)CN1

| product | barrier (kcal/mol) | reaction energy (kcal/mol) |
|---|---|---|
| Br.ClC#CC1=NC1 | 39 ± 1 | +22 ± 1 |
| Cl[C]/C(Br)=C1/CN1 | 50 ± 1 | +34 ± 1 |
| ClC(Br)=C=C1CN1 | 51 ± 1 | +4 ± 1 |
| N=C(C#CCl)CBr | 53 ± 1 | -21 ± 1 |
| C/N=C(\Br)C#CCl | 62 ± 1 | -17 ± 1 |
| N=CC(Br)=C=CCl | 84 ± 2 | -25 ± 1 |
| BrC1=NC1.C#CCl | 99 ± 1 | +32 ± 1 |